Isomers by computed energy, kcal/mol (electronic energies, gas phase; best shapes found; machine-learned potential)

O=CNSN=O < O=NONC=S < O=NNOC=S < O=NSC1NO1 < S=NOC1NO1
0.0, 47.1 ± 0.4, 48.0 ± 0.4, 59.3 ± 0.4, 65.0 ± 0.4

C/C(C(N)=O)=C(/N)C(=O)F < C/C(C(N)=O)=C(\N)C(=O)F < CC1(C(N)=O)OC(F)=C1N < C/C(OC(F)=C=N)=C(/N)O
0.0, 5.3 ± 0.7, 42.9 ± 0.7, 82.1 ± 0.7

C=C[SiH](C)C#N < N#C[SiH]1CCC1 < C[Si]1(C#N)CC1 < C[SiH]1C=CC1=N < C=C[Si]1(C)C=N1
0.0, 4.9 ± 0.4, 9.4 ± 0.4, 25.6 ± 0.4, 31.2 ± 0.4

C=NO/C(=C/C(C)=O)CN ≈ C=NOC1=CC(C)(O)NC1 < C=NOC(/C=C(/C)O)=C\N < C=NOC(C=N)/C=C(/C)O < C=NO/C(=C/C(=C)O)CN
0.0, 0.0, 6.3 ± 0.7, 8.2 ± 0.7, 15.2 ± 0.7

C[C@@H]1S[C@](C)(N=O)CN1C < CN1CCSC(C)(N=O)C1 < C=CN(C)CC(C)(S)N=O < C=CN(C)CC1(C)SN1O < C=CN(C)CC(C)([S-])[NH+]=O < C/C=[N+](/C)[CH-]C(C)(S)N=O
0.0, 1.4 ± 0.7, 17.3 ± 0.7, 21.5 ± 0.7, 27.9 ± 0.7, 44.3 ± 0.7

O=C1OCCC1(Cl)Br < O=C1CCOC1(Cl)Br < O=C(Br)C1(Cl)CCO1
0.0, 14.0 ± 0.6, 25.1 ± 0.6

C=C(C)[C@@]1(C)O[C@]1(C)Cl < C=C(Cl)OC(C)=C(C)C < C[C-]1[O+]=C(Cl)CC1(C)C
0.0, 1.7 ± 0.7, 28.5 ± 2.1

CC[Si@](C)(Cl)[C@H](C)CN < CC[C@@H](C)[Si@](C)(Cl)CN < CC[Si@@](C)(N)C[C@@H](C)Cl < CC[Si@@](C)(CN)[C@@H](C)Cl
0.0, 2.7 ± 0.6, 6.3 ± 0.6, 34.1 ± 0.6

O/N=C/CNCS < CCNCSN=O < ONC/C=N/CS < O=NCCNCS < O=NCC[NH2+]C[S-] < [O-]NC/C=[NH+]/CS
0.0, 6.6 ± 0.5, 6.8 ± 0.5, 14.8 ± 0.5, 34.9 ± 0.5, 43.2 ± 2.1

CC(=O)C[C@@H]1OC(C)=N[C@H]1C < CC(=O)C/C=C/CNC(C)=O < CC(=N)OC1C=C(C)OCC1 < C=CC(CC(C)=O)OC(C)=N < C=CC(CC(C)=O)O/C=N/C ≈ C=CC(CC(C)=O)OC(=C)N
0.0, 3.4 ± 0.8, 14.7 ± 0.8, 19.3 ± 0.8, 31.1 ± 0.8, 31.1 ± 0.8